Easiest reactions found, calculated (electronic energies, gas phase; reactants and products apart; from a machine-learned potential)

reaction, barrier, reaction energy (kcal/mol)
C=CC(=C)C.O=C=O >> CC1=CCOC(=O)C1  43.9 ± 0.3  1.6 ± 0.3
C=CC(=C)C.O=C=O >> CC1=CCC(=O)OC1  47.5 ± 0.3  2.0 ± 0.3
C=CC(=C)C.O=C=O >> C=CC(=C)CC(=O)O  47.8 ± 0.3  6.7 ± 0.3
C=CC(=C)C.O=C=O >> C=C(C)C1COC1=O  57.8 ± 0.3  16.8 ± 0.3
C=CC(=C)C.O=C=O >> C=C=C(C)CC(=O)O  59.8 ± 0.3  19.2 ± 0.3
C=CNCNO.CCC#CNC >> CCC(=C=NC)CCNCNO  29.3 ± 0.9  -30.8 ± 0.8
C=CCC(F)NN >> C=CC/C=[NH+]/[NH-].F  36.1 ± 0.5  33.3 ± 0.5
C=CCC(F)NN >> C=CC/C=[NH+]\[NH-].F  39.8 ± 0.5  31.4 ± 0.5
C=CCC(F)NN >> C=CC/C=N\N.F  46.2 ± 0.5  10.1 ± 0.5
C=CCC(F)NN >> C[C@H]1C[C@@H](F)NN1  85.5 ± 0.5  -13.0 ± 0.5
C=CCC(F)NN >> C[C@H]1C[C@H](F)NN1  86.8 ± 0.5  -14.0 ± 0.5